CS(=O)(=O)CS(=O)(=O)Cl with 6 partners: lowest computed barriers found (electronic energies, gas phase; relative to separate molecules; products apart, ions in contact; ±0.8 kcal/mol)

| partner | products | barrier (kcal/mol) | reaction energy (kcal/mol) |
|---|---|---|---|
| pyridine | CS(=O)([O-])=CS(=O)(=O)Cl.c1cc[nH+]cc1 | 5 | 4 |
| dimethylborane | CB(C)O[SH](=O)(Cl)CS(C)(=O)=O | 23 | -8 |
| methylamine | CNS(=O)(=O)CS(C)(=O)=O.Cl | 36 | -16 |
| formic acid | CS(=O)(=CS(=O)(=O)Cl)OC(O)O | 40 | 32 |
| 1,3-butadiene | C=CC(C)OS(C)(=O)=CS(=O)(=O)Cl | 44 | 17 |
| hydrogen cyanide | CS(=O)(=O)C=S(=O)(Cl)OC=N | 49 | 37 |